Lowest calculated barriers found (gas phase, no zero-point energy; products apart; ±0.7 kcal/mol)

Start: N#CCCC(CN)C(=O)O
1. N#CCC/C(C[NH3+])=C(\[O-])O; energy change +28.9 kcal/mol, Ea = 54.4 kcal/mol  ([1,3] hydrogen shift)
2. C=N.N#CCCC=C(O)O; energy change +47.5 kcal/mol, Ea = 57.9 kcal/mol
3. C=CC#N.NCC=C(O)O; energy change +45.1 kcal/mol, Ea = 67.8 kcal/mol
4. NCC1CC=C=NC1(O)O; energy change +60.1 kcal/mol, Ea = 74.4 kcal/mol
5. N#CCCC(=C=O)CN.O; energy change +38.3 kcal/mol, Ea = 83.9 kcal/mol  (loss of water)
6. N=C1CCC(CN)=C(O)O1; energy change +18.6 kcal/mol, Ea = 85.1 kcal/mol
7. N#CCCCCN.O=C=O; energy change -4.1 kcal/mol, Ea = 85.2 kcal/mol  (loss of carbon dioxide)
8. N=C=CCC(CN)C(=O)O; energy change +27.2 kcal/mol, Ea = 95.6 kcal/mol